Lowest calculated barriers found (gas phase, electronic energies; products apart; closed-shell steps only)

C#CCC(C)(C)OCCN

| product | reaction energy (kcal/mol) | barrier (kcal/mol) |
|---|---|---|
| C#CC=C(C)C.NCCO | 12 ± 1 | 66 ± 1 |
| C#CCC(C)C.NCC=O | 7 ± 1 | 89 ± 2 |

* * *

C[C@]1(F)[C@@H]2O[C@]21Cl

| product | reaction energy (kcal/mol) | barrier (kcal/mol) |
|---|---|---|
| C/C(F)=C\C(=O)Cl | -72 ± 1 | 16 ± 1 |
| C/C(F)=C(/Cl)C=O | -58 ± 1 | 23 ± 1 |
| CC(F)(Cl)C1=CO1 | 15 ± 1 | 52 ± 2 |

* * *

C#CC(CCl)C(C)C

| product | reaction energy (kcal/mol) | barrier (kcal/mol) |
|---|---|---|
| C=C=CCCl.C=CC | 26 ± 1 | 61 ± 1 |
| C#CC(=C)C(C)C.Cl | 15 ± 1 | 61 ± 1 |
| C#CCC(Cl)C(C)C | -1 ± 1 | 74 ± 1 |
| CC(C)C1C/C1=C\Cl | 4 ± 1 | 77 ± 1 |
| CC(C)C=C=CCCl | -1 ± 1 | 78 ± 2 |